N#C/C=C/C1CO1 with 6 partners: lowest computed barriers found (electronic energies, gas phase; relative to separate molecules; machine-learned potential, ±0.6 kcal/mol)

- methylborane → CB[C@@H](C#N)C[C@H]1CO1 (barrier -0.4 kcal/mol, reaction energy -34.6 kcal/mol)
- cyclopentadiene → N#C[C@@H]1[C@@H]([C@H]2CO2)[C@@H]2C=C[C@H]1C2 (barrier 14.4 kcal/mol, reaction energy -28.9 kcal/mol)
- phosphaethene → C1=C[C@@H]([C@H]2CO2)PCN=1 (barrier 20.4 kcal/mol, reaction energy +6.1 kcal/mol)
- 1-methoxybutadiene → CO[C@@H]1C=CCC(/C=C/[C@@H]2CO2)=N1 (barrier 27.2 kcal/mol, reaction energy -23.8 kcal/mol)
- hydroxylamine → N#CC[C@@H](NO)[C@@H]1CO1 (barrier 39.2 kcal/mol, reaction energy -20.9 kcal/mol)
- hydrogen fluoride → N=C(F)/C=C/C1CO1 (barrier 46.4 kcal/mol, reaction energy -5.3 kcal/mol)